Calculated reactions (gas phase, no zero-point energy; relative to separate molecules)

Start: FC1(Br)C=NO1.N/C(O)=C1\NO1

| product | barrier (kcal/mol) | kind |
|---|---|---|
| NC(=O)[C@@]1([C@@H]2NO[C@]2(F)Br)NO1 | 12.0 ± 0.9 | addition |

---

Start: C[C@@H](F)N1C[C@@]1(C)C=S

| product | barrier (kcal/mol) | kind |
|---|---|---|
| C=[N+](/C(C)=C/[S-])C(C)F | 29.7 ± 0.6 | ring opening |
| C/C(F)=N/C/C(C)=C/S | 45.6 ± 0.7 |  |
| C=CN1CC1(C)C=S.F | 47.2 ± 0.7 | loss of hydrogen fluoride |
| CC(F)[NH+]1CC1(C)[C-]=S | 63.0 ± 0.6 | [1,3] hydrogen shift |
| C/C=N/C(C)(C=S)CF | 66.3 ± 0.6 |  |

---

Start: CC1CPC(Cl)=C1C#N

| product | barrier (kcal/mol) | kind |
|---|---|---|
| C[C@@H]1CP2[C@@H](Cl)[C@@]12C#N | 51.1 ± 2.1 |  |
| C[C@@H]1C[C@@]1(C#N)C(=P)Cl | 66.8 ± 2.1 | [1,3] shift of a group |
| C.N#CC1=CCP=C1Cl | 68.7 ± 0.6 | loss of methane |
| CC(C)=C(C#N)C(=P)Cl | 79.0 ± 0.6 |  |
| C=P/C(Cl)=C(/C#N)CC | 92.2 ± 0.6 |  |

---

Start: C#C/C(C)=N/N.O=C=C1N=C[C]N1

| product | barrier (kcal/mol) | kind |
|---|---|---|
| CC(=C=CC1=C[N-]C(=C=O)N1)N=[NH2+] | 6.5 ± 0.9 | addition |

---

Start: O=C1CCSC(CCl)=N1

| product | barrier (kcal/mol) | kind |
|---|---|---|
| C=C.O=C=NC(=S)CCl | 48.6 ± 0.6 | retro-[4+2] cycloaddition |
| O=C1CCS/C(=C\Cl)N1 | 58.0 ± 0.6 | [1,3] hydrogen shift |
| OC1=CCSC(CCl)=N1 | 65.9 ± 0.7 | [1,3] hydrogen shift |
| C=CSC(CCl)N=C=O | 75.9 ± 0.7 |  |
| OC1=N/C(=C\Cl)SCC1 | 76.6 ± 0.6 | [1,5] hydrogen shift |
| OC1=N[C-](CCl)[S+]=CC1 | 80.4 ± 0.6 | [1,4] hydrogen shift |
| [O-]C1=CCSC(CCl)=[NH+]1 | 82.3 ± 0.6 | hydrogen shift |
| C=CC(=O)NC(=S)CCl | 87.1 ± 0.6 |  |

---

Start: C=NPCC.O=C1SNC1F

| product | barrier (kcal/mol) | kind |
|---|---|---|
| C=N[PH]1(CC)SNC(F)C1=O | 11.5 ± 0.8 |  |
| CC[PH]#[N+]CNC(F)C(=O)[S-] | 24.7 ± 0.8 |  |

---

Start: O=C=C(Cl)C1(F)CN1

| product | barrier (kcal/mol) | kind |
|---|---|---|
| O=C1CNC(F)=C1Cl | 37.3 ± 0.6 | [1,3] shift of a group |
| [O-]/C(Cl)=C1\[NH+]2CC12F | 48.4 ± 0.6 |  |
| F.O=C=C(Cl)C1=NC1 | 50.4 ± 0.6 | loss of hydrogen fluoride |
| FC1=NC1.OC#CCl | 73.5 ± 0.6 |  |
| O=C1[C@@H](Cl)[C@]2(F)CN12 | 79.9 ± 0.6 |  |

---

Start: C/C=N/[C@@H]1C[C@H]1CC

| product | barrier (kcal/mol) | kind |
|---|---|---|
| CC[C@H]1C=N[C@@H](C)C1 | 54.8 ± 2.1 | [1,3] shift of a group |
| CC/C=C/C=N\CC | 58.0 ± 0.6 |  |
| C=C(/C=N\CC)CC | 58.5 ± 0.6 |  |
| C/C=C/C/C=N/CC | 61.7 ± 0.6 |  |
| C/C=C\C/C=N/CC | 62.1 ± 0.7 |  |
| C/C=N/C/C=C/CC | 67.5 ± 2.1 |  |
| C/C=C/C(C)/N=C/C | 82.9 ± 2.1 |  |
| C=C/N=C/C(C)CC | 83.5 ± 0.6 |  |

---

Start: CC(N)=C=C(F)C(C)C

| product | barrier (kcal/mol) | kind |
|---|---|---|
| CC(=N)/C=C(/F)C(C)C | 49.2 ± 0.6 | [1,3] hydrogen shift |
| C=C([NH3+])/[C-]=C(/F)C(C)C | 77.1 ± 0.6 | [1,3] hydrogen shift |
| CC(=N)C#CF.CCC | 93.5 ± 0.6 |  |
| C=C(N)C#CF.CCC | 103.7 ± 0.6 |  |

---

Start: CC1(F)CCC=C=N1

| product | barrier (kcal/mol) | kind |
|---|---|---|
| C[C@@]1(F)CC[C@@H]1C#N | 31.7 ± 2.1 | [1,3] shift of a group |
| C=C1CCC=C=N1.F | 57.5 ± 0.6 | loss of hydrogen fluoride |
| CC1=CCC=C=N1.F | 58.4 ± 0.6 | loss of hydrogen fluoride |
| CC1=NC#CCC1.F | 69.3 ± 0.6 | loss of hydrogen fluoride |

---

Start: NC(=C=O)C1(N=O)CO1

| product | barrier (kcal/mol) | kind |
|---|---|---|
| C=O.NC(=C=O)C#[N+][O-] | 26.2 ± 2.1 | retro-[2+1] cycloaddition |
| N/C(C=O)=C(/C=O)N=O | 35.5 ± 2.1 |  |
| NC(=C=O)C1=NOCO1 | 38.1 ± 0.7 | [1,3] shift of a group |

---

Start: C=C(N)C(=S)C(C)C#CC

| product | barrier (kcal/mol) | kind |
|---|---|---|
| C=C(N)C1SC(C)=C=C1C | 49.2 ± 0.7 |  |